Computed reactions, easiest found (gas phase, no zero-point energy; products apart; machine-learned potential, ±0.6 kcal/mol)

Reactions of CN1C(=O)OCN=C1S

| product | reaction energy (kcal/mol) | barrier (kcal/mol) | kind |
|---|---|---|---|
| CN1C(=O)OCNC1=S | -10.5 | 27.6 | [1,3] hydrogen shift |
| C=N/C(S)=N/C.O=C=O | 11.6 | 28.0 | retro-[4+2] cycloaddition |
| CN(C=O)/C(S)=N\C=O | 14.2 | 68.5 |  |